[R]COC(=N)CC=C: computed barriers for 5 substituents R (gas phase, electronic energies; products apart; closed-shell steps only; lowest routes found; machine-learned potential, ±0.7 kcal/mol)

R = trimethylsilyl: C=CCC(=N)OC[Si](C)(C)C → C=CCC#N.C[Si](C)(C)CO

barrier, reaction energy (kcal/mol)
- ethynyl  65  12
- methylsulfinyl  58  6
- trimethylsilyl  69  14
- acetamido  65  9
- H  66  13